Loss of hydrogen fluoride, calculated (gas phase, electronic energies; products apart; closed-shell steps only; machine-learned potential)

barrier, reaction energy in kcal/mol
CP(C)/C(F)=N/O | CP(C)#CN=O.F | 41.6 ± 0.5 | 12.8 ± 0.5
NCCC(Br)C(F)(F)F | F.NCCC(Br)=C(F)F | 78.8 ± 0.6 | 32.7 ± 0.6
CCCC(C)(F)CC=O | CC/C=C(\C)CC=O.F | 58.4 ± 0.6 | 16.2 ± 0.7
C[C@]1(F)N[C@]1(C)Br | C=C1NC1(C)Br.F | 63.6 ± 0.5 | 27.0 ± 0.5
C=CC(NS)C(C)(C)F | C=CC(NS)C(=C)C.F | 59.6 ± 0.6 | 17.4 ± 0.6
FC(F)(F)CC(Cl)Br | F.FC(F)=CC(Cl)Br | 75.4 ± 0.6 | 30.2 ± 0.6
FCC(Br)C[SiH3] | C=C(Br)C[SiH3].F | 67.6 ± 0.4 | 12.1 ± 0.4
FC(F)(F)CCBr | F.FC1(F)CC1Br | 103.0 ± 0.5 | 43.5 ± 0.5
CC(Br)C(F)F | C/C(Br)=C/F.F | 72.6 ± 0.4 | 22.0 ± 0.4
C/C=C(\C)C/C(F)=C/O | C/C=C(\C)C=C=CO.F | 78.5 ± 0.6 | 26.8 ± 0.6
CN(C)CC(Br)C(F)F | CN(C)C/C(Br)=C\F.F | 71.3 ± 0.6 | 21.1 ± 0.6
C/C=C/OC(C)(O)F | C/C=C/OC(C)=O.F | 32.9 ± 0.6 | -0.3 ± 0.6
CC(F)Br | C=CBr.F | 67.3 ± 0.3 | 17.1 ± 0.3
NC(Br)CC(F)(F)F | F.NC(Br)C=C(F)F | 76.5 ± 0.6 | 33.9 ± 0.6
NCC(Br)OC(F)(F)F | F.FC1(F)NCC(Br)O1 | 78.1 ± 0.6 | 2.8 ± 0.6